Lowest calculated barriers found (gas phase, no zero-point energy; reactants and products apart; machine-learned potential)

# C=CO.O=CCCl
  O=CCC(O)CCl   Ea = 49 ± 2 kJ/mol; reaction energy -115 ± 2 kJ/mol  (addition)
  O=CCOCCCl   Ea = 196 ± 2 kJ/mol; reaction energy -49 ± 2 kJ/mol  (addition)
  OCCO/C=C/Cl   Ea = 196 ± 2 kJ/mol; reaction energy -20 ± 2 kJ/mol  (addition)
  O=C(CCl)CCO   Ea = 201 ± 2 kJ/mol; reaction energy -117 ± 2 kJ/mol  (addition)
  C=COCC=O.Cl   Ea = 238 ± 9 kJ/mol; reaction energy +8 ± 2 kJ/mol

# C=CO.CSC=O
  CSC(O)CC=O   Ea = 90 ± 2 kJ/mol; reaction energy -66 ± 2 kJ/mol  (addition)
  C=COC=O.CS   Ea = 179 ± 2 kJ/mol; reaction energy +9 ± 2 kJ/mol
  CC=O.CSC=O   Ea = 182 ± 2 kJ/mol; reaction energy -39 ± 2 kJ/mol  (hydrogen shift, carried by another molecule)
  CSCC(O)C=O   Ea = 218 ± 2 kJ/mol; reaction energy -61 ± 2 kJ/mol
  CSC(=O)CCO   Ea = 237 ± 2 kJ/mol; reaction energy -118 ± 2 kJ/mol  (addition)
  CSCOCC=O   Ea = 242 ± 2 kJ/mol; reaction energy -11 ± 2 kJ/mol  (addition)
  CS.O=C/C=C/O   Ea = 257 ± 2 kJ/mol; reaction energy +7 ± 2 kJ/mol